Lowest calculated barriers found (electronic energies, gas phase; products apart; from a machine-learned potential, ±0.6 kcal/mol)

C=NCC#CCC1CN1

| product | barrier (kcal/mol) | reaction energy (kcal/mol) | kind |
|---|---|---|---|
| C#N.C=C=CCC1CN1 | 44 | 1 | loss of hydrogen cyanide |
| C=NCC#C/C=C/CN | 63 | -11 |  |
| C=NCC#CC/C=N/C | 68 | -10 |  |